Loss of hydrogen fluoride, calculated reaction energy and barrier (gas phase, no zero-point energy; products apart; closed-shell steps only; ±3 kJ/mol)

reaction energy, barrier in kJ/mol
- NC(N)(F)C(O)CO → F.N=C(N)C(O)CO: 32, 126
- CN(N)C(F)(CF)CC(N)N → CN(N)/C(=C\C(N)N)CF.F: 87, 166
- C/C=C(\NCF)ON → C=N/C(=C\C)ON.F: 54, 176
- N[C@H]1C[C@]1(CF)[C@H](O)F → F.N[C@H]1C[C@@]1(C=O)CF: 42, 176
- N[C@H]1C[C@]1(CF)[C@H](O)F → C=C(C=O)CC(N)F.F: -22, 206
- C=C=C(C)C(N)F → C#C/C(C)=C\N.F: 51, 220
- CCO/C=C(\O)F → CCOC=C=O.F: 70, 228
- CCC(C)(F)C#CCF → C=C(C#CCF)CC.F: 54, 250
- CC[C@]1(F)CC=C(C)[C@H]1F → CCC1=CC=C(C)C1F.F: 60, 256
- CCC(C)(F)C#CCF → CCC(C)=C=C=CF.F: 85, 284
- N[C@H](Br)[C@@](N)(S)[C@H](O)CF → C=C(O)[C@](N)(S)[C@H](N)Br.F: 30, 286
- O=C1CC(CF)S1 → C=C1CC(=O)S1.F: 51, 287
- CC1=C(C#N)C(F)COC1 → C=C1COCC=C1C#N.F: 54, 291
- CC/C(F)=C(\C=O)CN → CC=C=C(C=O)CN.F: 104, 317
- B/C=C(\F)C(C)C → BC=C=C(C)C.F: 101, 320